Calculated barriers for different R in [R]C=CC(=O)OC with silane (addition) (gas phase, no zero-point energy; relative to separate molecules; lowest routes found; from a machine-learned potential)

R = acetyl: COC(=O)/C=C/C(C)=O.[SiH4] → CO/C(=C/CC(C)=O)O[SiH3]

| R | barrier (kcal/mol) | reaction energy (kcal/mol) |
|---|---|---|
| trimethylsilyl | 31.9 ± 0.8 | -27.2 ± 0.8 |
| phenoxy | 32.8 ± 1.0 | -23.2 ± 1.0 |
| dimethylamino | 33.0 ± 0.7 | -15.3 ± 0.7 |
| H | 33.6 ± 0.5 | -27.6 ± 0.5 |
| ethyl | 33.8 ± 0.6 | -24.3 ± 0.6 |
| silyl | 34.4 ± 0.6 | -26.6 ± 0.6 |
| phenyl | 34.7 ± 0.9 | -22.2 ± 0.9 |
| methylsulfonyl | 35.0 ± 0.9 | -32.5 ± 0.8 |
| 4-fluorophenyl | 35.0 ± 1.0 | -22.4 ± 1.0 |
| fluoromethyl | 35.1 ± 0.7 | -27.1 ± 0.6 |
| acetyl | 35.2 ± 0.7 | -26.6 ± 0.7 |
| 4-pyridyl | 35.4 ± 1.0 | -23.9 ± 0.9 |
| carboxy | 35.9 ± 0.7 | -27.3 ± 0.7 |
| 2-oxopropyl | 36.6 ± 0.8 | -27.1 ± 0.8 |
| vinyl | 38.3 ± 0.7 | -20.5 ± 0.6 |